Calculated relative energies of isomers, kcal/mol (electronic energies, gas phase; best shapes found; from a machine-learned potential)

C[C@H]1CO[C@H](C)/C1=C\C#N < C/C=C(/CC#N)C(C)C=O < C=C[C@]1(CC#N)[C@@H](C)[C@@H]1O
0, 4 ± 1, 23 ± 1

[NH2+]=C(S)N[BH-](O)C(=S)Cl < [NH2+]=C(S)N(O)[BH2-]C(=S)Cl < [NH3+]C(=S)N(O)[BH2-]C(=S)Cl
0, 64 ± 1, 85 ± 1

O=C/N=C(/Cl)OCF < FCO[C@]1(Cl)[C@H]2ON21 < FCOC1(Cl)[C]ON1
0, 82 ± 1, 102 ± 1

C/C=C([SiH2]C)\C(C=O)=C1\OS1 < C/C=C(/[SiH2]C)c1cooc1=S < C=C/C([SiH2]C)=C1\COOC1=S
0, 7 ± 1, 20 ± 1

C[C@H]1C[C@@H](N)C[C@H]1C[SiH3] < C[C@@H](C[SiH3])[C@@H](C)CC=N < CC(C)C(C[SiH3])CC=N ≈ C[C@H](N)C[C@H](C)/C=C/[SiH3] < C=CCC(N)CCC[SiH3]
0, 11 ± 1, 13 ± 1, 13 ± 1, 17 ± 1

CC[C@H]1C[C@@H](O)C=C1C < CCC(C)/C(C)=C\C=O < C=C(C)C(CC)CC=O
0, 7 ± 1, 9 ± 1

C[C@H]1[C@@H](C)CS[C@@H]1N < C/C(=C\N)C(C)CS ≈ C[C@H](C=N)[C@H](C)CS
0, 16 ± 1, 16 ± 1

NOC1CCOC1 < CC1(CCO)NO1 < C=C(CCO)ON
0, 1 ± 1, 4 ± 1

CN1C(=S)CCOC1(C)S < C/N=C(/S)CCOC(C)=S < CN1[C@]2(C)OCC[C@@]1(S)S2 < CC1=[N+](C)C([S-])(S)CCO1 < C[N+]1=C(S)CCOC1(C)[S-] < C[NH+]1C2([S-])CCOC1(C)S2
0, 13 ± 1, 17 ± 1, 19 ± 1, 27 ± 1, 28 ± 1

C/C=C1\N=NC(=S)N1 < CC1N/C1=N\SC#N < CC1N/C1=N\N=C=S < C/C=C([NH-])\N=N\C#[S+]
0, 27 ± 1, 39 ± 1, 63 ± 2